Isomers by computed energy, kcal/mol (electronic energies, gas phase; best shapes found)

CCC(=N)C=C=NO  0.0
CCC(N)=C=C=NO  10.8 ± 0.6
CCC(=N)C#CNO  17.6 ± 0.6

---

CC(=O)/C=C\C#N  0.0
CC(O)=C=CC#N  24.0 ± 0.5
N#CCC1CC1=O  25.6 ± 0.5
CC1=CC(C#N)O1  27.6 ± 0.5
CC(=O)C=C=C=N  36.4 ± 0.5
N=C=CC1CC1=O  50.9 ± 0.5

---

N=C1c2cc(Cl)ccc2CC1(O)C=O  0.0
N#CC(O)(C=O)Cc1ccc(Cl)cc1  9.3 ± 1.0
N#C[C@@]1(C=O)CC2=CC=C(Cl)C[C@@H]2O1  36.0 ± 1.0
N#C[C@@]1(O)CC2=C[C@@H]3C(Cl)=C[C@H]2O[C@@H]31  82.7 ± 1.1

---

CC1(C)C[C@@](C)(O)[C@](O)(C#N)C1  0.0
CC(=O)C(O)(C#N)CC(C)(C)C  8.8 ± 0.8
C=C(O)C(O)(C#N)CC(C)(C)C  23.7 ± 0.8